Calculated start, saddle point and product (electronic energies, gas phase; machine-learned potential, ±0.6 kcal/mol)

COC(F)(Cl)C(C)=S → C/C(S)=C(\F)Cl.C=O (loss of formaldehyde)

Start (Å)
C 1.03 0.95 -1.49
O 0.88 -0.38 -0.97
C 0.78 -0.50 0.38
F 0.72 -1.84 0.60
Cl 2.24 0.08 1.22
C -0.51 0.12 0.91
C -1.71 -0.73 0.64
S -0.58 1.59 1.58
H 1.89 1.44 -1.04
H 1.20 0.82 -2.55
H 0.13 1.54 -1.32
H -1.70 -1.60 1.30
H -2.62 -0.17 0.80
H -1.68 -1.11 -0.39

Saddle point (Å), 49.7 kcal/mol above the start
C 0.99 1.01 -1.47
O 0.96 -0.23 -1.14
C 0.82 -0.64 0.74
F 0.89 -1.94 0.58
Cl 2.27 0.01 1.36
C -0.43 -0.05 0.88
C -1.65 -0.88 0.56
S -0.45 1.63 0.90
H 1.93 1.56 -1.37
H 0.33 1.31 -2.29
H 0.28 1.67 -0.51
H -1.65 -1.80 1.14
H -2.54 -0.31 0.78
H -1.65 -1.14 -0.50

Product (Å), 14.9 kcal/mol from the start
C 0.57 0.48 -2.32
O -0.03 -0.56 -2.35
C 0.96 -0.42 1.22
F 1.17 -1.73 1.41
Cl 2.39 0.49 1.48
C -0.23 0.05 0.87
C -1.40 -0.85 0.62
S -0.57 1.76 0.60
H 1.54 0.57 -1.81
H 0.18 1.39 -2.80
H 0.58 2.24 1.07
H -1.13 -1.88 0.80
H -2.23 -0.58 1.28
H -1.73 -0.76 -0.41

Changing bonds at start, saddle and product (Å; atoms numbered as listed): C1–H11 1.09, 1.37, 3.82; O2–C3 1.37, 1.93, 3.71; S8–H11 2.99, 1.58, 1.34